Calculated reactions and barriers (gas phase, electronic energies; reactants and products apart)

CN1/C(=N/N)C[C:1]1([NH2:2])[Cl:3]>>CN1/C(=N/N)C[C:1]1=[NH:2].[ClH:3]
broken C1–Cl3, N2–H4; formed Cl3–H4
activation energy 0.48 ± 0.03 eV, energy change 0.34 ± 0.03 eV

C[N:1]1/[C:2](=N/N)C[C:3]1(N)[Cl:4]>>C/[N:1]=[C:3](\N)C/[C:2](=N/N)[Cl:4]
broken N1–C2, C3–Cl4; formed C2–Cl4
activation energy 1.44 ± 0.03 eV, energy change -0.64 ± 0.03 eV

CN1/C(=[N:1]/N)[CH2:2][C:3]1(Cl)[NH2:4]>>CN(C([NH:1]N)=[CH2:2])[C:3](Cl)=[NH:4]
broken C2–C3, N4–H5; formed N1–H5
activation energy 2.33 ± 0.09 eV, energy change 0.24 ± 0.03 eV

C[N:1]1/C(=N/N)C[C:2]1(Cl)[NH2:3]>>C[NH:1]/C(C[C:2](Cl)=[NH:3])=N/N
broken N1–C2, N3–H4; formed N1–H4
activation energy 2.36 ± 0.03 eV, energy change -0.40 ± 0.03 eV


C/[CH:1]=N/[CH2:2][O:3][CH2:4][Cl:5]>>C[CH:1](N=[CH2:2])[Cl:5].[O:3]=[CH2:4]
broken C2–O3, C4–Cl5; formed C1–Cl5
activation energy 1.76 ± 0.02 eV, energy change 0.63 ± 0.02 eV

ClCOC/[N:2]=C/[CH3:1]>>ClCOC[NH:2]C=[CH2:1]
broken C1–H3; formed N2–H3
activation energy 2.96 ± 0.02 eV, energy change 0.09 ± 0.02 eV


C/N=C(\F)CF.C[C:1](CO)([OH:2])[F:3]>>C/N=C(\F)CF.C[C:1](CO)=[O:2].[FH:3]
broken C1–F3, O2–H4; formed F3–H4
activation energy 0.92 ± 0.04 eV, energy change 0.46 ± 0.04 eV

C/N=[C:1](/CF)[F:2].CC(F)(CO)[OH:3]>>C/N=[C:1](/CF)[O:3]C(C)(F)CO.[FH:2]
broken C1–F2, O3–H4; formed C1–O3, F2–H4
activation energy 1.41 ± 0.04 eV, energy change 0.16 ± 0.04 eV

C/[N:1]=[C:2](\F)CF.CC(O)(F)C[OH:3]>>C[C@@](O)(F)C[O:3][C@:2](F)(CF)[NH:1]C
broken O3–H4; formed N1–H4, C2–O3
activation energy 2.00 ± 0.04 eV, energy change -0.54 ± 0.04 eV


N[CH:1](C1=C[NH:3]1)[F:2]>>N/[CH:1]=C1C=[N:3]/1.[FH:2]
broken C1–F2, N3–H4; formed F2–H4
activation energy 1.69 ± 0.02 eV, energy change -0.18 ± 0.02 eV

N[CH:1](C1=C[NH:3]1)[F:2]>>N/[CH:1]=C1C=[N:3]\1.[FH:2]
broken C1–F2, N3–H4; formed F2–H4
activation energy 1.70 ± 0.02 eV, energy change -0.11 ± 0.02 eV

C1=C([CH:2]([NH2:1])[F:3])N1>>C1=C([CH:2]=[NH:1])N1.[FH:3]
broken N1–H4, C2–F3; formed F3–H4
activation energy 1.78 ± 0.02 eV, energy change 0.50 ± 0.02 eV

F[CH:2]([NH2:1])[C:3]1=C[NH:4]1>>C1=[C-:3][NH2+:4]1.F[CH:2]=[NH:1]
broken N1–H5, C2–C3; formed N4–H5
activation energy 1.81 ± 0.02 eV, energy change 1.33 ± 0.02 eV

FC(C1=[CH:2]N1)[NH2:1]>>F[C@@H]1[C-]2N[C@@H:2]2[NH2+:1]1
formed N1–C2
activation energy 1.94 ± 0.02 eV, energy change 1.59 ± 0.02 eV